Easiest reactions found, calculated (electronic energies, gas phase; products apart, ions in contact; closed-shell steps only; from a machine-learned potential, ±0.03 eV)

Reactions of CC(=S)C1C=CC1
→ C=C/C=C/C(C)=S: Ea = 1.27 eV, energy change -0.71 eV  (ring opening)
→ C=C/C=C\C(C)=S: Ea = 1.34 eV, energy change -0.51 eV  (ring opening)
→ C[C@]1(S)[C@H]2C=C[C@H]21: Ea = 2.27 eV, energy change 0.94 eV
→ C=C(S)C1C=CC1: Ea = 2.57 eV, energy change 0.16 eV  ([1,3] hydrogen shift)
→ C=C1S[C@H]2CC[C@@H]12: Ea = 2.68 eV, energy change -0.13 eV


Reactions of CC=C=C(N)C(C)=O
→ C/C=C1/OC(C)=C1N: Ea = 2.00 eV, energy change 0.79 eV  (ring closure (ring of 4))
→ C/C=C1/C(=N)C1(C)O: Ea = 2.11 eV, energy change 1.43 eV
→ C/C=C1\C(=N)C1(C)O: Ea = 2.12 eV, energy change 1.42 eV
→ C/C=C\C(=N)C(C)=O: Ea = 2.64 eV, energy change -0.46 eV  ([1,3] hydrogen shift)
→ C=C(O)C(N)=C=CC: Ea = 3.11 eV, energy change 0.60 eV  ([1,3] hydrogen shift)
→ C=C/C=C(/N)C(C)=O: Ea = 3.14 eV, energy change -0.49 eV  ([1,3] hydrogen shift)


Reactions of CC1(Cl)NCNC=CC1=C=S
→ CC1=C(C#[S+])C=CNCN1.[Cl-]: Ea = 0.49 eV, energy change -0.08 eV  (dissociation)
→ CC1=NCNC=CC1=C=S.Cl: Ea = 2.42 eV, energy change 0.42 eV  (loss of hydrogen chloride)
→ CC1(Cl)[NH2+]C[N-]C=CC1=C=S: Ea = 2.50 eV, energy change 1.75 eV  (hydrogen shift)
→ C/C(Cl)=N/CNCC=C=C=S: Ea = 2.64 eV, energy change 1.10 eV
→ C/C(Cl)=C(C=S)\C=C/NC=N: Ea = 2.66 eV, energy change -0.13 eV


Reactions of CC1(CO)COCC(F)=N1
→ C[C@]12COC[C@](F)(N1)OC2: Ea = 2.53 eV, energy change -0.19 eV
→ C=O.CC1=NC(F)COC1: Ea = 2.60 eV, energy change 1.12 eV  (loss of formaldehyde)
→ C=C(F)/N=C(\C)CO.C=O: Ea = 2.81 eV, energy change 1.66 eV  (retro-[4+2] cycloaddition)
→ CC12COCC(=N1)OC2.F: Ea = 3.35 eV, energy change 2.09 eV  (loss of hydrogen fluoride)
→ C.OCC1=NC(F)=COC1: Ea = 3.63 eV, energy change 1.15 eV  (loss of methane)
→ CC1(CO)COC=C=N1.F: Ea = 4.07 eV, energy change 2.69 eV  (loss of hydrogen fluoride)
→ C=C(F)NC(C)(C=O)CO: Ea = 4.11 eV, energy change 0.50 eV
→ C=O.CC1COCC(F)=N1: Ea = 4.45 eV, energy change 1.00 eV  (loss of formaldehyde)